Calculated reactions, lowest barriers found (electronic energies, gas phase; products apart; from a machine-learned potential, ±0.6 kcal/mol)

Reactant: CC(=O)C1(C(=N)F)CC1
Product: CC1=C(C(=N)F)CCO1
Reaction energy: -8 kcal/mol
Barrier: 48 kcal/mol

Reactant: CC(=O)C1(C(=N)F)CC1
Product: CC(=O)C1(C#N)CC1.F
Reaction energy: 3 kcal/mol
Barrier: 48 kcal/mol

Reactant: CC(=O)C1(C(=N)F)CC1
Product: C=C(O)C1(C(=N)F)CC1
Reaction energy: 11 kcal/mol
Barrier: 52 kcal/mol

Reactant: CC(=O)C1(C(=N)F)CC1
Product: C=C=O.NC(F)=C1CC1
Reaction energy: 52 kcal/mol
Barrier: 62 kcal/mol

Reactant: CC(=O)C1(C(=N)F)CC1
Product: CC(=O)C(=C=N)CCF
Reaction energy: 6 kcal/mol
Barrier: 65 kcal/mol

Reactant: CC(=O)C1(C(=N)F)CC1
Product: CCC1(C(C)=O)N=C1F
Reaction energy: 27 kcal/mol
Barrier: 89 kcal/mol